Loss of methane, calculated barrier and reaction energy (electronic energies, gas phase; products apart; closed-shell steps only; from a machine-learned potential)

(barrier, reaction energy; kcal/mol)
C=C(CC)OCC(C)NC → C.C=C(CC)OC/C=N/C: 89.2 ± 2.1, 15.1 ± 0.7
CC(F)(CO)NN → C.N/N=C(\F)CO: 103.8 ± 0.5, 14.5 ± 0.5
C#CC(C)/C=N\CC → C.C#C/C(C)=C/N=C: 77.9 ± 0.6, 12.5 ± 0.6
CCC(C)(C)C(C)(C)S → C.CCC(C)(C)C(C)=S: 80.3 ± 0.6, 12.8 ± 0.6
C[C@@H](C[C@H](C)N)NO → C.CC(N)C/C=N/O: 88.1 ± 2.1, 7.4 ± 0.6
CC1(O)C(F)=CC/C1=C/P → C.O=C1C(F)=CC/C1=C/P: 87.1 ± 0.7, 4.0 ± 0.7
COCC(C)(O)C(O)=C(C)C → C.CC(C)=C(O)C(C)(O)C=O: 114.3 ± 0.5, -1.4 ± 0.4
CCC(C)(O)NOC → C.CCC(=O)NOC: 84.2 ± 0.6, 3.5 ± 0.6
CS/C=C1\CCCC[SiH2]1 → C.S=CC1=CCCC[SiH2]1: 68.6 ± 0.7, 12.5 ± 0.6
C[C@H](S)N/C=C/[C@](C)(S)C#N → C.CC(S)(C#N)/C=C/NC=S: 86.3 ± 2.1, 7.0 ± 0.8